Calculated reactions (electronic energies, gas phase; relative to separate molecules; products apart, ions in contact; closed-shell steps only)

CC[C@@:1]1(O)N=C(O)[C@@H:2]1C → CC/[C:1](O)=N\C(O)=[CH:2]/C (ring opening): broken C1–C2; ΔE = -4.6 ± 0.6 kcal/mol, barrier 30.7 ± 0.6 kcal/mol

CC[C@@:1]1(O)N=C(O)[C@@H:2]1C → CC/[C:1](O)=N/C(O)=[CH:2]/C (ring opening): broken C1–C2; ΔE = -6.6 ± 0.6 kcal/mol, barrier 38.5 ± 0.6 kcal/mol

CC[C@:1]1([OH:2])[C@@H](C)C(O)=[N:3]1 → CC[C:1](C(C)C(O)=[NH:3])=[O:2] (rearrangement): broken C1–N3, O2–H4; formed N3–H4; ΔE = -16.6 ± 0.6 kcal/mol, barrier 54.9 ± 0.6 kcal/mol

C[C@@H]1[C@@:3](O)([CH2:2][CH3:1])N=[C:4]1O → C[C@@H]1[C:3](O)=N[C@@H:4]1O.[CH2:1]=[CH2:2] (loss of ethylene): broken C1–H5, C2–C3; formed C4–H5; ΔE = 31.4 ± 0.6 kcal/mol, barrier 74.1 ± 0.7 kcal/mol

CC[C@@]1(O)N=[C:1]([OH:2])[C@@H:3]1C → CCC(O)(N=[C:1]=[O:2])[CH2:3]C (rearrangement): broken C1–C3, O2–H4; formed C3–H4; ΔE = -21.1 ± 0.6 kcal/mol, barrier 74.6 ± 0.7 kcal/mol


CNSC1=C(Cl)N=C[NH:1][S:2]1 → CNSC(/C(Cl)=N\C=[NH:1])=[S:2] (ring opening): broken N1–S2; ΔE = -2.0 ± 0.7 kcal/mol, barrier 19.8 ± 0.7 kcal/mol

C[NH:1][S:2]C1=C(Cl)N=[CH:3]NS1 → C[NH:1][CH:3]1N=C(Cl)C(=[S:2])SN1 ([1,5] shift of a group): broken N1–S2; formed N1–C3; ΔE = -14.6 ± 0.7 kcal/mol, barrier 33.5 ± 0.7 kcal/mol

Cl[C:4]1=C([S:3][NH:2][CH3:1])SNC=N1 → Cl[CH:4]1N=CNSC1=[S:3].[CH2:1]=[NH:2] (fragmentation): broken C1–H5, N2–S3; formed C4–H5; ΔE = 7.4 ± 0.7 kcal/mol, barrier 42.2 ± 0.7 kcal/mol


CC(CN)O[CH2:1][NH:2][OH:3] → CC(CN)O[CH:1]=[NH:2].[OH2:3] (loss of water): broken C1–H4, N2–O3; formed O3–H4; ΔE = -32.7 ± 0.6 kcal/mol, barrier 66.5 ± 0.6 kcal/mol


C=CC1OC(=[O:2])[NH:1]O1 → C=CC1OC([OH:2])=[N:1]O1 ([1,3] hydrogen shift): broken N1–H3; formed O2–H3; ΔE = 11.5 ± 0.6 kcal/mol, barrier 59.8 ± 0.6 kcal/mol

C=C[CH:1]1O[NH:2][C:3](=O)[O:4]1 → C=C[C:1](O[N:2]=[C:3]=O)=[O:4].[H:5][H:6] (loss of hydrogen): broken C1–H5, N2–H6, C3–O4; formed H5–H6; ΔE = 33.4 ± 0.6 kcal/mol, barrier 66.8 ± 0.6 kcal/mol

O=C1OC([CH:2]=[CH2:1])O[NH:3]1 → O=C1O[C@H]2O[N:3]1[C@@H:2]2[CH3:1] (rearrangement): broken N3–H4; formed C1–H4, C2–N3; ΔE = 21.3 ± 0.6 kcal/mol, barrier 81.0 ± 0.7 kcal/mol

C(C1ON[C:2](=[O:3])O1)=[CH2:1] → C1=[CH:1][C@@:2]2([OH:3])NO[C@@H]1O2 (rearrangement): broken C1–H4; formed C1–C2, O3–H4; ΔE = 21.1 ± 0.6 kcal/mol, barrier 96.0 ± 0.6 kcal/mol


BN(C)CC[C:1](N)(N)[Cl:2] → BN(C)CC[C:1](N)=[NH2+].[Cl-:2] (dissociation): broken C1–Cl2; ΔE = -10.2 ± 0.6 kcal/mol, barrier 8.2 ± 0.7 kcal/mol

BN(C)CC[C:1]([NH2:2])([NH2:3])[Cl:4] → BN(C)CC[C:1]([NH2:2])=[NH:3].[ClH:4] (loss of hydrogen chloride): broken C1–Cl4, N2–H5, N3–H6; formed N2–H6, Cl4–H5; ΔE = 9.2 ± 0.6 kcal/mol, barrier 53.6 ± 0.6 kcal/mol

BN(C)[CH2:1][CH2:2][C:3](N)(N)[Cl:4] → BN(C)[CH2:1][C:3](N)(N)[CH2:2][Cl:4] (rearrangement): broken C1–C2, C3–Cl4; formed C1–C3, C2–Cl4; ΔE = 4.8 ± 0.6 kcal/mol, barrier 58.5 ± 0.6 kcal/mol

BN(C)C[CH2:1][C:2](N)([NH2:3])[Cl:4] → BN(C)C[CH:1]=[C:2](N)[NH2:3].[ClH:4] (loss of hydrogen chloride): broken C1–H5, C2–Cl4, N3–H6; formed N3–H5, Cl4–H6; ΔE = 17.3 ± 0.6 kcal/mol, barrier 74.0 ± 0.6 kcal/mol


CC[C@@H](Cl)[C@@](N)(O)[C@H:1]([OH:2])[SH:3] → CC[C@@H](Cl)[C@@](N)(O)[CH:1]=[S:3].[OH2:2] (loss of water): broken C1–O2, S3–H4; formed O2–H4; ΔE = 12.8 ± 0.7 kcal/mol, barrier 34.8 ± 0.7 kcal/mol

CC[C@@H](Cl)[C@@:1]([C@H](O)S)([NH2:2])[OH:3] → CC[C@@H](Cl)[C:1]([C@H](O)S)=[O:3].[NH3:2] (loss of ammonia): broken C1–N2, O3–H4; formed N2–H4; ΔE = 11.5 ± 0.7 kcal/mol, barrier 35.3 ± 0.7 kcal/mol

CC[C@@H](Cl)[C@@](N)(O)[C@H:1]([OH:2])[SH:3] → CC[C@@H](Cl)[C@@](N)(O)[CH:1]=[O:2].[SH2:3] (loss of hydrogen sulfide): broken C1–S3, O2–H4; formed S3–H4; ΔE = 12.2 ± 0.7 kcal/mol, barrier 47.8 ± 0.7 kcal/mol

CC[C@@H](Cl)[C@@:1](N)([OH:2])[C@H:3](O)S → CCC(Cl)/[C:1](N)=[C:3](/O)S.[OH2:2] (loss of water): broken C1–O2, C3–H4; formed O2–H4; ΔE = 9.8 ± 0.7 kcal/mol, barrier 55.9 ± 0.7 kcal/mol

CC[C@@H](Cl)[C@@:1]([C@H](O)S)([NH2:2])[OH:3] → CC[C@@H](Cl)[C:1]([C@H](O)S)=[NH:2].[OH2:3] (loss of water): broken C1–O3, N2–H4; formed O3–H4; ΔE = 15.7 ± 0.7 kcal/mol, barrier 57.5 ± 0.7 kcal/mol

C[CH2:1][C@H:2]([C@@](N)(O)[C@H](O)S)[Cl:3] → C[C@@H:1]([CH2:2][C@@](N)(O)[C@H](O)S)[Cl:3] (rearrangement): broken C1–H4, C2–Cl3; formed C1–Cl3, C2–H4; ΔE = -2.4 ± 0.7 kcal/mol, barrier 63.5 ± 0.8 kcal/mol


C[C@H]1C[C@]2(C)C[C@H]1[O:1][C:2](=[NH:3])S2 → C[C@H]1C[C@@](C)(S[C:2]#[N:3])C[C@H]1[OH:1] (rearrangement): broken O1–C2, N3–H4; formed O1–H4; ΔE = 3.9 ± 0.8 kcal/mol, barrier 61.2 ± 0.8 kcal/mol

C[C@H]1C[C@@]2(C)SC(=[NH:4])[O:3][C@@H:2]1[CH2:1]2 → C[C@H]1C[C@@](C)(SC(=[O:3])[NH2:4])[CH:1]=[CH:2]1 (rearrangement): broken C1–H5, C2–O3; formed N4–H5; ΔE = -8.5 ± 0.8 kcal/mol, barrier 65.0 ± 0.8 kcal/mol

C[C@H]1C[C@:1]2(C)[CH2:2][C@H]1OC(=[NH:3])[S:4]2 → C[C@H]1C[C:1](C)=[CH:2][C@H]1OC([NH2:3])=[S:4] (rearrangement): broken C1–S4, C2–H5; formed N3–H5; ΔE = -0.8 ± 0.8 kcal/mol, barrier 69.5 ± 0.8 kcal/mol

C[C@H]1C[C@@]2(C)SC(=N)[O:3][C@@H:2]1[CH2:1]2 → C[C@H]1C[C@@](C)(SC(=N)[OH:3])[CH:1]=[CH:2]1 (rearrangement): broken C1–H4, C2–O3; formed O3–H4; ΔE = 7.5 ± 0.8 kcal/mol, barrier 70.7 ± 0.8 kcal/mol

C[C@H]1C[C@:1]2(C)[CH2:2][C@H]1OC(=N)[S:3]2 → C[C@H]1C[C:1](C)=[CH:2][C@H]1OC(=N)[SH:3] (rearrangement): broken C1–S3, C2–H4; formed S3–H4; ΔE = 12.3 ± 0.8 kcal/mol, barrier 71.7 ± 2.1 kcal/mol


C[C@@H]1O[CH2:3][O:2][CH2:1][C@@H]1C → CC(O[CH:3]=[O:2])C(C)[CH3:1] (rearrangement): broken C1–O2, C3–H4; formed C1–H4; ΔE = -15.7 ± 0.3 kcal/mol, barrier 90.5 ± 2.0 kcal/mol

C[C@H]1CO[CH2:1][O:2][C@H:3]1C → CC(CO[CH3:1])[C:3](C)=[O:2] (rearrangement): broken C1–O2, C3–H4; formed C1–H4; ΔE = 3.0 ± 0.3 kcal/mol, barrier 100.4 ± 2.0 kcal/mol


C[O:1][NH:2]C1CC1.O=CC(Br)S[SH:3] → C[OH:1].O=CC(Br)S[S:3][NH:2]C1CC1 (exchange): broken O1–N2, S3–H4; formed O1–H4, N2–S3; ΔE = -35.0 ± 0.8 kcal/mol, barrier 36.6 ± 2.2 kcal/mol


C1C[C:3]2(C1)C(=[CH2:1])[O:2]2 → C1C[C:3]2(C1)C(=[O:2])[CH2:1]2 ([1,3] shift of a group): broken O2–C3; formed C1–C3; ΔE = -4.4 ± 0.3 kcal/mol, barrier 29.0 ± 2.0 kcal/mol

C=[C:1]1[O:2][C:3]12CC[CH2:4]2 → C=[C:1]1[C:3](=[O:2])CC[CH2:4]1 (rearrangement): broken C1–O2, C3–C4; formed C1–C4; ΔE = -52.3 ± 0.3 kcal/mol, barrier 62.1 ± 0.3 kcal/mol

C1CC2(C1)[C:2](=[CH2:1])[O:3]2 → C1CC([C:2]#[CH:1])([OH:3])C1 (rearrangement): broken C1–H4, C2–O3; formed O3–H4; ΔE = -3.3 ± 0.3 kcal/mol, barrier 73.8 ± 0.3 kcal/mol


CNC(C)(C)/N=[C:1](/[OH:2])[SH:3] → CNC(C)(C)N=[C:1]=[O:2].[SH2:3] (loss of hydrogen sulfide): broken C1–S3, O2–H4; formed S3–H4; ΔE = -0.6 ± 0.6 kcal/mol, barrier 36.1 ± 0.6 kcal/mol

C[NH:1][C:2](C)(C)/[N:3]=C(/O)S → C[N:1]=[C:2](C)C.OC(S)=[NH:3] (fragmentation): broken N1–H4, C2–N3; formed N3–H4; ΔE = 14.1 ± 0.6 kcal/mol, barrier 50.8 ± 0.6 kcal/mol

C[NH:1][C:2](C)(/N=C(/O)S)[CH3:3] → C/[N:1]=[C:2](C)\N=C(\O)S.[CH4:3] (loss of methane): broken N1–H4, C2–C3; formed C3–H4; ΔE = 9.2 ± 0.6 kcal/mol, barrier 89.1 ± 0.6 kcal/mol


C[SiH]1OCC([OH:2])=C1[CH3:1] → C[SiH]1OCC(=[O:2])C1=[CH2:1].[H:3][H:4] (loss of hydrogen): broken C1–H3, O2–H4; formed H3–H4; ΔE = 31.7 ± 0.6 kcal/mol, barrier 63.5 ± 0.6 kcal/mol

C[SiH]1OCC([OH:2])=[C:1]1C → C[Si@H]1OCC(=[O:2])[C@@H:1]1C ([1,3] hydrogen shift): broken O2–H3; formed C1–H3; ΔE = -4.0 ± 0.6 kcal/mol, barrier 68.2 ± 0.6 kcal/mol

CC1=C(O)[CH2:1]O[SiH:2]1[CH3:3] → Cc1c(O)[cH:1]o[siH:2]1.[CH4:3] (loss of methane): broken C1–H4, Si2–C3; formed C3–H4; ΔE = 52.3 ± 0.6 kcal/mol, barrier 87.0 ± 0.6 kcal/mol

CC1=[C:1]([OH:2])[CH2:3]O[SiH]1C → CC([SiH](C)O[CH3:3])=[C:1]=[O:2] (rearrangement): broken C1–C3, O2–H4; formed C3–H4; ΔE = 7.6 ± 0.6 kcal/mol, barrier 88.5 ± 0.6 kcal/mol

CC1=C([OH:1])CO[SiH:2]1[CH3:3] → CC1=[SiH:2]OCC1=[O:1].[CH4:3] (loss of methane): broken O1–H4, Si2–C3; formed C3–H4; ΔE = 39.9 ± 0.6 kcal/mol, barrier 92.7 ± 0.6 kcal/mol